Calculated barriers (gas phase, electronic energies; relative to separate molecules; closed-shell steps only; ±0.7 kcal/mol)

{"reactant": "COC(=O)CS(=O)(=O)Cl.Cl", "reactions_kcal_mol": [{"product": "CO.O=C(Cl)CS(=O)(=O)Cl", "barrier": 36.4}, {"product": "Cl.Cl.O=C1CS(=O)(=O)CO1", "barrier": 93.0, "type": "loss of hydrogen chloride"}]}

{"reactant": "CC(=O)CCS(=O)(=O)Cl.NN", "reactions_kcal_mol": [{"product": "CC(=O)CCS(=O)(O)(Cl)NN", "barrier": 44.1, "type": "addition"}, {"product": "CC(=O)CCS(=O)O.Cl.N=N", "barrier": 47.3, "type": "loss of hydrogen chloride"}]}